[1,2] shift of a group: 6 computed examples (gas phase, no zero-point energy; closed-shell steps only)

(barrier; kJ/mol)
- O=[N+]([O-])/C=C/CS → O=NO/C=C/CS: 256 ± 2
- N#C/C=C/c1cccc([N+](=O)[O-])c1 → N#C/C=C/c1cccc(ON=O)c1: 269 ± 4
- NCC#COC1SCS1 → [CH2-][S+]1SC1OC#CCN: 200 ± 9
- C=Cc1cccc([N+](=O)[O-])c1 → C=Cc1cccc(ON=O)c1: 272 ± 3
- B[C@@H]1NC[C@@H]1C → CC1[BH2-]C=[NH+]C1: 47 ± 2
- CO/C=C/c1cccc([N+](=O)[O-])c1 → CO/C=C/c1cccc(ON=O)c1: 280 ± 4